Addition, calculated barrier and reaction energy (gas phase, no zero-point energy; relative to separate molecules; closed-shell steps only; from a machine-learned potential, ±0.8 kcal/mol)

(barrier, reaction energy; kcal/mol)
CC(S)(Br)CS.O=C(Cl)CNS → C[C@@](S)(Br)CS[C@](O)(Cl)CNS: 42, -5
N/C=C\Cl.NCOC(=O)F → N=C[C@@H](Cl)O[C@@H](F)OCN: 78, +14
C=N[Si](C)(N)S.O=CC(O)CO → C=N[Si@@](C)(N)S[C@H](O)[C@@H](O)CO: 38, -14
C#CCNC=S.CC1=CCCP1 → C#CC/N=C/SC1(C)CCCP1: 37, -10
CC1=CSC1.O=C1SC2NN12 → CC1=CS[C@@H]1O[C@H]1S[C@H]2NN21: 55, +5
CC1C(=N)N1O.NCC1=C(Cl)N1 → C[C@@H]1[C@@H](N[C@]2(Cl)N=C2CN)N1O: 19, -66